Lowest calculated barriers found (electronic energies, gas phase; relative to separate molecules; products apart, ions in contact; closed-shell steps only; machine-learned potential)

product, barrier, reaction energy (kcal/mol)

From C[C@@H](Br)C[C@H](C)[C@H](C)NO
Br.C=CC[C@H](C)[C@H](C)NO	55.4 ± 0.7	24.7 ± 0.7  (loss of hydrogen bromide)
CC(=N)[C@@H](C)C[C@@H](C)Br.O	70.7 ± 0.7	-29.7 ± 0.7  (loss of water)
C=C[C@@H](C)C[C@@H](C)Br.NO	79.2 ± 0.7	21.9 ± 0.7
C/C=N\O.CCCC(C)Br	101.0 ± 0.7	9.1 ± 0.7
C=CC(C)NO.CC(C)Br	114.3 ± 0.7	23.5 ± 0.7

From C[C@]12C[C@H]1CCS2
C=C1CCSC1C	61.0 ± 0.5	-7.4 ± 0.5
C=C1SCCC1C	72.7 ± 2.1	-10.5 ± 0.5
C=C[C@@H]1C[C@]1(C)S	73.0 ± 2.1	15.9 ± 0.5
CC1=CC1CCS	79.9 ± 2.1	40.2 ± 0.5
C[C@@]12C[C@@H](CS1)C2	93.4 ± 0.5	0.1 ± 0.5

From BrC1NO1.FC#CS
FC#C[SH+]Br.N=C[O-]	33.3 ± 2.1	4.6 ± 2.1

From CCP(CCl)N(C)CO
C=O.CCP(CCl)NC	47.9 ± 0.6	20.8 ± 0.6  (loss of formaldehyde)
C/N=C\O.CCPCCl	85.8 ± 0.7	21.7 ± 0.6
C/C=P\N(C)CO.CCl	90.1 ± 0.6	27.3 ± 0.6  (loss of chloromethane)